Isomers, calculated energies in kcal/mol (gas phase, electronic energies; best shapes found; ±0.6 kcal/mol)

| isomer | energy |
|---|---|
| C/N=C(\CCl)NC | 0 |
| [CH2-]/[NH+]=C(/CCl)NC | 42 |
| C[N-]/C(=C\Cl)[NH2+]C | 49 |

| isomer | energy |
|---|---|
| O=C1NCCCC1(O)F | 0 |
| NC(=O)C1(F)CCCO1 | 7 |
| NC(=O)[C@H]1OCC[C@H]1F | 14 |
| C=CCC(O)(F)C(N)=O | 16 |
| N=C(O)C1(F)CCCO1 | 19 |
| NC(=O)/C(F)=C/CCO | 25 |

| isomer | energy |
|---|---|
| C=C1C=CC(OC)=NC1 | 0 |
| C=C=CC1CO/C1=N\C | 39 |
| C=C/C=C\C1(N=C)CO1 | 39 |
| C=C=C/C=C(\N=C)OC | 43 |
| C#C/C=C/C(N=C)OC | 54 |

| isomer | energy |
|---|---|
| C[C@H]1COC[C@H](Cl)N1 | 0 |
| C=C(Cl)NC(C)CO | 12 |
| C/C=C/OCC(N)Cl | 13 |
| C=CCOCC(N)Cl | 19 |

| isomer | energy |
|---|---|
| CC1(C)C(=O)OCC1S | 0 |
| COC(=O)C(C)(C)C=S | 18 |
| CC(C)(C=S)C1(O)CO1 | 46 |

| isomer | energy |
|---|---|
| C/C=C/C(=S)NC(C)=O | 0 |
| CC1=NC(=S)CC(C)O1 | 3 |
| C=C1NC(=S)CC(C)O1 | 6 |
| C=CCC(=S)/N=C(/C)O | 13 |
| C/C=N/C(=S)CC(C)=O | 14 |
| C=CO/C(C)=N\C(=C)S | 40 |

| isomer | energy |
|---|---|
| C[C@@H]1CC[C@H](OCBr)[C@H]1N | 0 |
| C=C[C@H](N)[C@H](CC)OCBr | 17 |
| C=C[C@H](N)[C@H](CCBr)OC | 21 |

| isomer | energy |
|---|---|
| CCC[C@H](C)[C@H](C)C(N)=O | 0 |
| C[C@H]1[C@@H](C)C[C@@H](C)O[C@@H]1N | 12 |
| CC[C@@H](C)C[C@@H](C)OC=N | 22 |
| C[C@@H](O)C[C@H](C)[C@H](C)C=N | 28 |
| C=CC[C@H](C)[C@H](C)[C@@H](N)O | 31 |
| C[C@@H](O)C[C@H](C)[C@H](C)[C]N | 60 |

| isomer | energy |
|---|---|
| C[C@@](N)(Br)[C@H](S)/C=C/N | 0 |
| C[C@]1(N)[C@@H](CN)S[C@H]1Br | 4 |
| C[C@](N)(CC=N)[C@@H](S)Br | 8 |
| C[C@](N)(/C=C/N)[C@@H](S)Br | 9 |

| isomer | energy |
|---|---|
| CC/N=C(/O)C(N)O | 0 |
| CCN(O)/C(O)=C/N | 45 |
| CC[NH+](O)/C([O-])=C/N | 58 |